Dissociation: 10 computed examples (gas phase, no zero-point energy; products in contact; closed-shell steps only; from a machine-learned potential)

reaction energy in kcal/mol
CNC1=CC1(Br)CN>>C/[NH+]=C1C=C\1CN.[Br-]  0 ± 1
O=N[C@@]1(S)NN[C@@H]1S>>O=NC1=[NH+]NC1S.[SH-]  45 ± 2
C=CNC(Cl)C=C>>C=C/C=[NH+]/C=C.[Cl-]  6 ± 1
NC(N)=C(F)C#CCCl>>C=C=C=C(F)C(N)=[NH2+].[Cl-]  10 ± 1
NNC(N)C(O)=S>>N/C=C(\O)[S-].N=[NH2+]  44 ± 2
OCC([S-])Cl>>OCC=S.[Cl-]  -2 ± 1
CS[C@@]1(C)CN[C@]1(N)Cl>>CSC1(C)CNC1=[NH2+].[Cl-]  -10 ± 1
CN(C)SN(C#N)CO>>C[N+](C)=S.[N-]=C=NCO  45 ± 2
C=CC(N/C=C\C(F)(F)F)NC(C)=O>>C=C/C=[NH+]/C(C)=O.[NH-]/C=C\C(F)(F)F  57 ± 2
C=CC(Br)N/C=C/OC(C)=O>>C=C/C=[NH+]/C=C/OC(C)=O.[Br-]  1 ± 1